Calculated reactions (gas phase, no zero-point energy; closed-shell steps only; ±0.8 kcal/mol)

C[C@@H]1[C@@](C)(Cl)CC[CH:3]=[C:1]1C[OH:2]>>C[C@@H]1[C@@](C)(Cl)CC[CH2:3][C@@:1]12C[O:2]2
broken O2-H4; formed C1-O2, C3-H4
Ea = 69.3 kcal/mol, ΔE 8.8 kcal/mol